Computed reactions, easiest found (gas phase, electronic energies; reactants and products apart; closed-shell steps only; from a machine-learned potential)

reaction, reaction energy, barrier (kcal/mol)
FC1=CNNC1.S=C/C(Br)=C/Cl >> F[C@@]1([C@@H](S)/C(Br)=C/Cl)C=NNC1  -39.2 ± 0.8  14.3 ± 0.8
FC1=CNNC1.S=C/C(Br)=C/Cl >> Fc1cn[nH]c1.S/C=C(\Br)CCl  -39.6 ± 0.8  16.9 ± 0.8
FC1=CNNC1.S=C/C(Br)=C/Cl >> F[C@@]1([C@H](Cl)/C(Br)=C/S)C=NNC1  -41.0 ± 0.8  20.0 ± 0.8
BrC1=CC=C2NC2S1 >> [NH-]c1ccc(Br)[s+]c1  -26.8 ± 0.6  10.9 ± 0.6
BrC1=CC=C2NC2S1 >> S=C(Br)/C=C\C1=CN1  26.9 ± 0.6  38.2 ± 0.6
BrC1=CC=C2NC2S1 >> S=C(Br)/C=C\C1C=N1  0.7 ± 0.6  55.3 ± 0.6
BrC1=CC=C2NC2S1 >> BrC1C=CC2=C(N2)S1  23.6 ± 0.6  69.5 ± 0.6
CCO/C(F)=C(\CN)C(C)O >> CC=O.CCO/C(F)=C\CN  15.4 ± 0.8  78.1 ± 0.8
CCO/C(F)=C(\CN)C(C)O >> C=N.CCO/C(F)=C/C(C)O  21.7 ± 0.8  101.7 ± 0.8
C=CNCC#N.CCCCSF >> C=CNC/C(F)=N/SCCCC  -20.2 ± 0.8  66.1 ± 2.2
C=COC(C)[SiH2]O >> C=C[SiH2]O.CC=O  3.2 ± 0.5  40.5 ± 0.5
C=COC(C)[SiH2]O >> C[C@@H]1O[SiH2][C@H](C)O1  -12.4 ± 0.5  42.5 ± 0.5
C=COC(C)[SiH2]O >> C[C@@H]1OCC[Si@@H]1O  -22.1 ± 0.5  43.5 ± 0.5
C=COC(C)[SiH2]O >> CC(CC=O)[SiH2]O  -20.3 ± 0.5  61.9 ± 0.5
C=COC(C)[SiH2]O >> C=CO.C=C[SiH2]O  12.5 ± 0.5  63.3 ± 0.5
C=COC(C)[SiH2]O >> CC1OCCO[SiH2]1  -4.6 ± 0.5  74.3 ± 0.5
N/C=C(\O)OC(O)C(N)=O >> NC(=O)C=O.NCC(=O)O  -10.5 ± 0.7  23.6 ± 0.7
N/C=C(\O)OC(O)C(N)=O >> N=C(O)C=O.NCC(=O)O  0.2 ± 0.7  43.9 ± 0.7
N/C=C(\O)OC(O)C(N)=O >> NC(=O)C(O)O.NC=C=O  19.2 ± 0.7  51.8 ± 0.7
C=CC1=C(CO)[C@@H](O)[C@@H](S)N1 >> C=CC1=[NH+][C@H]([S-])[C@H](O)[C@H]1CO  11.3 ± 0.8  26.7 ± 0.8
C=CC1=C(CO)[C@@H](O)[C@@H](S)N1 >> C/C=C1/N[C@H](S)[C@H](O)/C1=C/O  -1.6 ± 0.8  43.2 ± 0.8
C=CC1=C(CO)[C@@H](O)[C@@H](S)N1 >> C=C1/C(=C\CO)N[C@H](S)[C@@H]1O  1.4 ± 0.8  58.4 ± 0.9
C=CC1=C(CO)[C@@H](O)[C@@H](S)N1 >> O[C@@H]1[C@@H]2COCC=C2N[C@@H]1S  -5.7 ± 0.8  62.0 ± 0.8
C=CC1=C(CO)[C@@H](O)[C@@H](S)N1 >> O[C@@H]1C2=C(CCOC2)N[C@@H]1S  -7.6 ± 0.8  64.5 ± 0.9
CC1=C2PN2N=C1F >> CC1=C(F)N=N[PH]#C1  22.8 ± 0.6  30.1 ± 0.6